[1,3] hydrogen shift: 15 computed examples (gas phase, no zero-point energy; closed-shell steps only)

barrier, reaction energy in kJ/mol
C=C(C)C(=C)C(=S)NN | C=C(C)C(=C)/C(S)=N\N | 159 ± 3 | 31 ± 3
CC1=[NH+]C([N+](=O)[O-])C=C1 | Cc1ccc([N+](=O)O)[nH]1 | 195 ± 3 | -33 ± 3
CC1=CCC(Cl)C(=O)N1 | CC1=CCC(Cl)C(O)=N1 | 199 ± 3 | 49 ± 3
CBN(C)CC | C[BH2-]/[N+](C)=C/C | 236 ± 2 | 121 ± 2
CO[C@H](C)[C@H]1C=NC(=S)CC1 | CO[C@H](C)[C@H]1C=NC(S)=CC1 | 256 ± 3 | 15 ± 3
CC(CC=O)S(C)(=O)=O | C=S(=O)(O)C(C)CC=O | 260 ± 3 | 191 ± 3
COC(CF)/N=N/CN | CO/C(CF)=N/NCN | 260 ± 3 | -31 ± 3
CC1=NOC=C(O)C1 | CC1=NOCC(=O)C1 | 267 ± 2 | -37 ± 2
CC(CC=O)CC(=O)O | CC(/C=C/O)CC(=O)O | 291 ± 2 | 35 ± 2
CC(C)C(C)CC=O | CC(C)C(C)/C=C/O | 292 ± 1 | 32 ± 1
CC(CC=O)C1CC1 | CC(/C=C/O)C1CC1 | 295 ± 1 | 37 ± 1
CC(CN)CC=O | CC(/C=C/O)CN | 296 ± 2 | 41 ± 2
CC(CC=O)C(N)=O | CC(/C=C/O)C(N)=O | 298 ± 2 | 44 ± 2
CC(=O)OCCCC=O | C=C(O)OCCCC=O | 310 ± 2 | 111 ± 2
COCC(CC=O)CC(C)C | COCC(/C=C/O)CC(C)C | 313 ± 2 | 43 ± 2